Retro-[2+2] cycloaddition, calculated barrier (electronic energies, gas phase; closed-shell steps only)

barrier in kcal/mol
O=CCCC1CCC1>>C=C.C=CCCC=O  68.7 ± 2.0
C[C@]1(CN)ON[C@@H]1O>>CC(=O)CN.N=CO  40.8 ± 2.1
O=C=C(F)C1CCO1>>C=CC(F)=C=O.C=O  54.8 ± 2.1
CC1(Cl)OC(=O)C1=C=O>>CC(=O)Cl.O=C=C=C=O  37.6 ± 0.6
O=CC(CC1CCC1)c1ccco1>>C=C.C=CCC(C=O)c1ccco1  68.4 ± 2.1
[SiH3]/N=C1/CN=N1>>C=C=N[SiH3].N#N  22.5 ± 0.5
CC1(Cl)OC(=O)C1=C=O>>CC(Cl)=C=C=O.O=C=O  35.6 ± 0.6
CON[C@H]1OC[C@H]1F>>C=CF.CONC=O  69.5 ± 2.1
C[C@@H]1C[C@@H](CCl)C1>>C=CC.C=CCCl  67.5 ± 2.1
CCCC1(CC)NCC1=O>>C=C=O.CCCC(=N)CC  54.4 ± 0.7